Computed activation energies (electronic energies, gas phase; from a machine-learned potential)

reactant: C=C(O)C(=C)C(C)C(C)=C=O
product: C=C1C(=O)CC(=O)[C@@H](C)[C@H]1C
barrier: 40.2 ± 0.4 kcal/mol

reactant: C=C(O)C(=C)C(C)C(C)=C=O
product: C=C1OC(=O)[C@@H](C)[C@@H](C)C1=C
barrier: 43.6 ± 0.4 kcal/mol

reactant: C=C(O)C(=C)C(C)C(C)=C=O
product: C/C(O)=C1/CCC(=C=O)C1C
barrier: 57.7 ± 2.0 kcal/mol

reactant: C=C(O)C(=C)C(C)C(C)=C=O
product: C=C(O)C1=C(C)C(C)[C]OC1
barrier: 93.7 ± 0.5 kcal/mol